Calculated reaction energies (gas phase, electronic energies; reactants and products apart; closed-shell steps only; from a machine-learned potential)

{"reactant": "CCOC1(C)OCC=C1C", "reactions_kcal_mol": [{"product": "CC1=C(C)OCC1.CC=O", "reaction_energy": 11.0, "error": 0.4, "type": "loss of acetaldehyde"}, {"product": "CCO.Cc1ccoc1C", "reaction_energy": 5.3, "error": 0.4, "type": "loss of ethanol"}, {"product": "C=C1OCC=C1C.CCO", "reaction_energy": 18.8, "error": 0.4, "type": "loss of ethanol"}, {"product": "C=C(OCC)/C(C)=C\\CO", "reaction_energy": 16.9, "error": 0.4}, {"product": "CCOC/C=C(/C)C(C)=O", "reaction_energy": 6.4, "error": 0.4}, {"product": "CCOC1(C)[OH+]C=C[C-]1C", "reaction_energy": 76.3, "error": 0.5, "type": "[1,2] hydrogen shift"}]}
{"reactant": "Br.NC1CS1", "reactions_kcal_mol": [{"product": "NC(S)CBr", "reaction_energy": -17.5, "error": 0.4}]}
{"reactant": "BC.C#CC1CS1", "reactions_kcal_mol": [{"product": "CB/C=C/C1CS1", "reaction_energy": -55.2, "error": 0.5, "type": "addition"}, {"product": "CBC[C-]1C2C[S+]12", "reaction_energy": 9.1, "error": 0.5}, {"product": "C#CC(S)CBC", "reaction_energy": -31.5, "error": 0.5}]}
{"reactant": "N=C[C@@H]1C[C@@H](F)[C@H]1F", "reactions_kcal_mol": [{"product": "C=CF.N=C/C=C\\F", "reaction_energy": 20.5, "error": 0.6, "type": "retro-[2+2] cycloaddition"}]}
{"reactant": "C/C(O)=C/OC(N)=O", "reactions_kcal_mol": [{"product": "CC1=COC(N)(O)O1", "reaction_energy": 14.9, "error": 0.6}, {"product": "C/C(O)=C/OC(=N)O", "reaction_energy": 18.5, "error": 0.6, "type": "[1,3] hydrogen shift"}, {"product": "C/C(O)=C/O.N=C=O", "reaction_energy": 21.5, "error": 0.6, "type": "loss of isocyanic acid"}, {"product": "C.NC(=O)OC=C=O", "reaction_energy": 26.5, "error": 0.6, "type": "loss of methane"}]}
{"reactant": "CN=[N+]=[N-].FCC1CS1", "reactions_kcal_mol": [{"product": "C/N=N/N=S.C=CCF", "reaction_energy": 37.3, "error": 0.6}, {"product": "CN=[N+]=NCC([S-])CF", "reaction_energy": 40.3, "error": 2.1}, {"product": "CN=[N+]=NC(CF)C[S-]", "reaction_energy": 40.3, "error": 2.1}, {"product": "C/N=[N+]1/[N-]CC(CF)S1", "reaction_energy": 2.5, "error": 0.7}]}
{"reactant": "CO/C(C)=C(\\C=O)CF", "reactions_kcal_mol": [{"product": "C=C(C=O)C(=C)OC.F", "reaction_energy": 10.1, "error": 0.6, "type": "loss of hydrogen fluoride"}, {"product": "CO/C=C(/CF)C(C)=O", "reaction_energy": -3.5, "error": 0.6, "type": "[1,5] shift of a group"}, {"product": "CC(=O)C(C)(C=O)CF", "reaction_energy": -19.0, "error": 0.6, "type": "[1,3] shift of a group"}, {"product": "C.CC(=O)C(=C=O)CF", "reaction_energy": -4.6, "error": 0.6, "type": "loss of methane"}, {"product": "C=C(OC)/C(=C/O)CF", "reaction_energy": 7.9, "error": 0.6, "type": "[1,5] hydrogen shift"}]}
{"reactant": "C#[N+][O-].NC(=O)C1CS1", "reactions_kcal_mol": [{"product": "N[C@@]1([C@H]2CS2)OC=NO1", "reaction_energy": -22.9, "error": 0.6, "type": "[3+2] cycloaddition"}]}